Calculated reaction path (electronic energies, gas phase; machine-learned potential, ±0.03 eV)

CC#C[C@]1(C)N[C@@H]1CO → CC#C[C-](C)/[NH+]=C\CO (ring opening)

20
reactant, positions in Å
C 2.940 1.844 0.555
C 1.861 0.945 0.162
C 0.957 0.216 -0.166
C -0.084 -0.709 -0.560
C 0.416 -2.043 -1.054
N -1.241 -0.100 -1.257
C -1.417 -0.654 0.097
C -1.770 0.376 1.126
O -3.080 0.871 0.909
H 2.740 2.287 1.529
H 3.885 1.308 0.614
H 3.051 2.650 -0.169
H 1.014 -2.531 -0.286
H 1.040 -1.912 -1.938
H -0.422 -2.694 -1.306
H -1.581 -0.761 -1.947
H -1.945 -1.598 0.175
H -1.034 1.182 1.098
H -1.766 -0.064 2.122
H -3.089 1.214 0.011

20
transition state, 1.98 eV above the reactant
C 2.976 2.233 -0.026
C 1.977 1.197 -0.259
C 1.135 0.344 -0.454
C 0.156 -0.657 -0.645
C 0.572 -2.101 -0.513
N -1.100 -0.281 -1.122
C -1.864 -0.796 -0.105
C -1.908 -0.090 1.205
O -3.148 0.606 1.381
H 2.786 2.747 0.915
H 3.975 1.803 0.019
H 2.959 2.973 -0.825
H 0.858 -2.368 0.504
H 1.438 -2.293 -1.153
H -0.244 -2.755 -0.816
H -1.358 -0.231 -2.094
H -2.604 -1.568 -0.297
H -1.059 0.592 1.282
H -1.866 -0.789 2.038
H -3.205 1.261 0.682

20
product, 0.89 eV relative to the reactant
C 3.085 2.307 -1.858
C 2.110 1.430 -1.219
C 1.297 0.702 -0.684
C 0.380 -0.158 -0.049
C 0.828 -1.175 0.949
N -0.897 -0.096 -0.480
C -2.051 -0.669 -0.099
C -2.302 -1.333 1.209
O -3.558 -0.924 1.747
H 3.279 3.195 -1.256
H 4.029 1.786 -2.010
H 2.725 2.633 -2.832
H 0.729 -0.854 1.986
H 1.879 -1.396 0.774
H 0.256 -2.098 0.827
H -0.992 0.496 -1.295
H -2.877 -0.525 -0.776
H -1.494 -1.113 1.907
H -2.386 -2.418 1.131
H -3.569 0.036 1.741

Bond lengths, start to saddle to product (Å; atoms in order): C4–C7 1.49, 2.10, 2.48


C/N=C(N)\C(N)=C/C#N → CNC(=N)/C(N)=C\C#N ([1,3] hydrogen shift)

17
reactant, positions in Å
C 1.538 1.000 -1.067
N 1.409 0.718 0.348
C 0.492 -0.040 0.784
N 0.481 -0.425 2.127
C -0.579 -0.723 -0.012
N -0.488 -2.089 -0.009
C -1.527 -0.039 -0.689
C -1.570 1.379 -0.698
N -1.623 2.538 -0.723
H 0.967 0.328 -1.712
H 2.591 0.935 -1.332
H 1.208 2.021 -1.254
H -0.436 -0.426 2.546
H 1.141 0.121 2.661
H -1.278 -2.618 -0.333
H 0.032 -2.499 0.745
H -2.291 -0.561 -1.248

17
transition state, 1.99 eV above the reactant
C 1.754 0.911 -0.901
N 1.227 0.779 0.439
C 0.287 -0.050 0.820
N 0.441 -0.226 2.134
C -0.695 -0.745 -0.045
N -0.434 -2.081 -0.207
C -1.712 -0.091 -0.645
C -1.906 1.307 -0.487
N -2.101 2.444 -0.370
H 1.044 0.526 -1.635
H 2.690 0.361 -0.999
H 1.944 1.959 -1.117
H -0.381 -0.367 2.708
H 1.396 0.684 1.768
H -1.161 -2.653 -0.601
H 0.103 -2.516 0.523
H -2.429 -0.625 -1.253

17
product, 0.08 eV relative to the reactant
C 1.600 0.974 -0.833
N 1.123 0.858 0.530
C 0.309 -0.122 1.001
N 0.342 -0.447 2.243
C -0.651 -0.754 0.041
N -0.515 -2.114 -0.051
C -1.576 -0.059 -0.656
C -1.674 1.356 -0.611
N -1.776 2.512 -0.620
H 0.826 0.656 -1.523
H 2.495 0.375 -1.009
H 1.824 2.018 -1.041
H -0.414 -1.087 2.467
H 1.711 1.238 1.254
H -1.269 -2.643 -0.452
H -0.002 -2.569 0.680
H -2.284 -0.575 -1.290

Bond lengths, start to saddle to product (Å; atoms in order): N4–H14 1.01, 1.37, 2.39; N2–H14 2.40, 1.34, 1.01